Computed reactions and their energies (gas phase, electronic energies; closed-shell steps only; ±0.7 kcal/mol)

Start: C[C@@H]1[C@@H](C)C(O)=CN[C@H]1C

| product | reaction energy (kcal/mol) | kind |
|---|---|---|
| C[C@@H]1[C@@H](C)C(=O)CN[C@H]1C | -8.4 |  |
| C=C[C@H](C)[C@@H](C)/C(O)=C\N | +20.2 |  |
| C/C=C(\C)[C@@H](C)[C@H](O)C=N | +16.2 |  |